Computed activation energies (electronic energies, gas phase; from a machine-learned potential, ±0.4 kcal/mol)

CC=[C:4]=C[CH:3](C)[CH2:2]C=[CH2:1] → C/C=[C:4](\C=[CH:3]/C)[CH2:1]C=[CH2:2] ([3,3] sigmatropic shift): broken C2–C3; formed C1–C4; Ea = 30.0 kcal/mol

C=C[CH2:1]C(C)[CH:2]=[C:3]=CC → C=C[C@H:1]1[C@@H](C)[C@@H:2]1/[CH:3]=C\C (rearrangement): broken C1–H4; formed C1–C2, C3–H4; Ea = 53.0 kcal/mol

C=[CH:1]CC(C)[CH:2]=[C:3]=[CH:4]C → C=[C:1]1C[C@H](C)[C@@H:2]2[C@H:3]1[C@H:4]2C (rearrangement): broken C1–H5; formed C1–C3, C2–C4, C3–H5; Ea = 75.4 kcal/mol

C=CCC(C=[C:2]=[CH:3]C)[CH3:1] → C=CC[C@H]1C=[CH:2][C@H:3](C)[CH2:1]1 (rearrangement): broken C1–H4; formed C1–C3, C2–H4; Ea = 107.2 kcal/mol